Retro-[4+2] cycloaddition: 6 computed examples (gas phase, no zero-point energy; products apart; closed-shell steps only; from a machine-learned potential)

barrier, reaction energy in kJ/mol
O=C=NC1=C=NCCO1 | C=NC#CN=C=O.C=O | 178 ± 3 | +74 ± 3
CC1CNC=CC1=C=S | C=CC.N=CC=C=C=S | 309 ± 3 | +216 ± 3
CC1=CCCC(C)(C)O1 | C=C(C)C.C=CC(C)=O | 221 ± 2 | +127 ± 2
CCC1=NC[C@H](F)C[C@@]1(O)Cl | C=CF.C=N/C(CC)=C(\O)Cl | 326 ± 3 | +196 ± 3
O=C=NC1=C=NCCO1 | C=C.N#CC(=O)N=C=O | 91 ± 3 | -141 ± 3
C=C1OCC=C(C)S1 | C=C=O.C=CC(C)=S | 135 ± 3 | +82 ± 2